Calculated reaction energies (gas phase, no zero-point energy; relative to separate molecules; products apart, ions in contact; closed-shell steps only; from a machine-learned potential)

Reactant: C=CC1(Cl)CC1
Product: C=CC(=C)CCl
Reaction energy: -0.40 ± 0.02 eV

Reactant: C=CC1(Cl)CC1
Product: C=C/C(Cl)=C\C
Reaction energy: -0.46 ± 0.02 eV

Reactant: C=CC1(Cl)CC1
Product: C=C=C(Cl)CC
Reaction energy: +0.19 ± 0.02 eV

Reactant: C=CC1(Cl)CC1
Product: C=CC1=CC1.Cl
Reaction energy: +1.67 ± 0.02 eV

Reactant: C=CC1(Cl)CC1
Product: ClC1CC12CC2
Reaction energy: +0.62 ± 0.02 eV

* * *

Reactant: O=C1OC12CC2.PC1C=CN1
Product: O=C1O[C@H]2N[C@@H](P)[C@H]2C12CC2
Reaction energy: -3.53 ± 0.03 eV

Reactant: O=C1OC12CC2.PC1C=CN1
Product: PC1=C[C@H](O[C@H]2OC23CC3)N1
Reaction energy: -0.28 ± 0.03 eV

* * *

Reactant: C#CC(=C)C=O.CC(F)(Cl)CN
Product: C#C/C(C)=C\[O-].CC(F)(Cl)C=[NH2+]
Reaction energy: +1.81 ± 0.04 eV

Reactant: C#CC(=C)C=O.CC(F)(Cl)CN
Product: C#C/C(C)=C/[O-].CC(F)(Cl)C=[NH2+]
Reaction energy: +1.74 ± 0.09 eV

Reactant: C#CC(=C)C=O.CC(F)(Cl)CN
Product: C#C/C(=C/O)C[C@H](N)[C@](C)(F)Cl
Reaction energy: -0.76 ± 0.04 eV

Reactant: C#CC(=C)C=O.CC(F)(Cl)CN
Product: C#CC=C.CC(F)(Cl)CNC=O
Reaction energy: -0.57 ± 0.04 eV

Reactant: C#CC(=C)C=O.CC(F)(Cl)CN
Product: C=C(C=O)C(=C)CC(F)(Cl)CN
Reaction energy: -1.50 ± 0.04 eV

* * *

Reactant: NCB1CCC1S
Product: NCBCCC=S
Reaction energy: +0.16 ± 0.02 eV

Reactant: NCB1CCC1S
Product: CCB(C=S)CN
Reaction energy: -0.25 ± 0.02 eV